Easiest reactions found, calculated (gas phase, electronic energies; products apart; machine-learned potential, ±3 kJ/mol)

reaction, reaction energy, barrier (kJ/mol)
C=C=NC1(C)C=CCNC1=C -> CC1=C(CCC#N)NCC=C1 | -147 | 90
C=C=NC1(C)C=CCNC1=C -> C=C=NC1(C)C=CCN=C1C | -31 | 250
C=C=NC1(C)C=CCNC1=C -> C=C=N.C=C=N/C(C)=C/C=C | 150 | 295
C=CCC(=S)S -> C=CC.S=C=S | -23 | 147
C=CCC(=S)S -> SC1C=CCS1 | -45 | 232